Reactions found by calculation (electronic energies, gas phase; products apart; from a machine-learned potential)

C/[N+](=C/[CH2:2]F)[O-:1] → CN(/C=[CH:2]/F)[OH:1] ([1,4] hydrogen shift): broken C2-H3; formed O1-H3; Ea = 1.62 ± 0.02 eV   ΔE +0.32 ± 0.02 eV

FC/C=[N+](/[CH3:1])[O-:2] → FC/C=[N+](/[CH2-:1])[OH:2] ([1,3] hydrogen shift): broken C1-H3; formed O2-H3; Ea = 2.43 ± 0.02 eV   ΔE +1.48 ± 0.02 eV

C/[N+](=[CH:1]/[CH2:3][F:4])[O-:2] → CN1[C:1][CH2:3][O:2]1.[FH:4] (loss of hydrogen fluoride): broken C1-H5, C3-F4; formed O2-C3, F4-H5; Ea = 2.67 ± 0.02 eV   ΔE +2.22 ± 0.02 eV

[O-]/[N+](=C\[CH2:2][F:3])[CH3:1] → [FH:3].[O-][N+](C=[CH2:2])=[CH2:1] (loss of hydrogen fluoride): broken C1-H4, C2-F3; formed F3-H4; Ea = 2.85 ± 0.02 eV   ΔE +0.64 ± 0.02 eV

C/[N+](=[CH:1]/[CH2:3]F)[O-:2] → CN([CH:1])[O:2][CH2:3]F ([1,3] shift of a group): broken C1-C3; formed O2-C3; Ea = 3.77 ± 0.02 eV   ΔE +1.56 ± 0.02 eV


C/[N+](=C/[CH:2]1C[CH2:3]1)[O-:1] → CN1C=[CH:2]C[CH2:3][O:1]1 ([1,4] shift of a group): broken C2-C3; formed O1-C3; Ea = 1.60 ± 0.09 eV   ΔE -0.55 ± 0.02 eV

C(/C1CC1)=[N+](\[CH3:1])[O-:2] → C(/C1CC1)=[N+](\[CH2-:1])[OH:2] ([1,3] hydrogen shift): broken C1-H3; formed O2-H3; Ea = 2.34 ± 0.02 eV   ΔE +1.63 ± 0.02 eV

C/[N+](=[CH:1]/C1[CH2:3][CH2:4]1)[O-:2] → CN1[C@@H:1]2[C@@H]([CH2:3]2)[CH2:4][O:2]1 (rearrangement): broken C3-C4; formed C1-C3, O2-C4; Ea = 2.71 ± 0.02 eV   ΔE -0.07 ± 0.02 eV

C(/C1CC1)=[N+:1](\[CH3:2])[O-:3] → C(/C1CC1)=[N:1]/[O:3][CH3:2] ([1,2] shift of a group): broken N1-C2; formed C2-O3; Ea = 3.19 ± 0.02 eV   ΔE -0.07 ± 0.02 eV

[O-]/[N+](=C\[CH:2]1C[CH2:3]1)[CH3:1] → [O-][N+](/C=[CH:2]/C[CH3:3])=[CH2:1] (rearrangement): broken C1-H4, C2-C3; formed C3-H4; Ea = 3.42 ± 0.02 eV   ΔE -0.15 ± 0.02 eV


C/[N+](=C/[CH2:2]N)[O-:1] → CN(/C=[CH:2]/N)[OH:1] ([1,4] hydrogen shift): broken C2-H3; formed O1-H3; Ea = 1.53 ± 0.02 eV   ΔE +0.18 ± 0.02 eV

C/[N+](=[CH:1]/C[NH2:3])[O-:2] → CN([CH:1]1C[NH:3]1)[OH:2] (rearrangement): broken N3-H4; formed C1-N3, O2-H4; Ea = 1.73 ± 0.02 eV   ΔE +0.66 ± 0.02 eV

NC/C=[N+:1](/[CH3:2])[O-:3] → NC/C=[N:1]/[O:3][CH3:2] ([1,2] shift of a group): broken N1-C2; formed C2-O3; Ea = 3.52 ± 0.09 eV   ΔE -0.04 ± 0.02 eV


C/[N+](=[CH:1]/C[CH:3]=[CH2:4])[O-:2] → CN1[C@@H:1]2C[C@@H:3]2[CH2:4][O:2]1 (rearrangement): formed C1-C3, O2-C4; Ea = 1.30 ± 0.02 eV   ΔE +0.16 ± 0.02 eV

C=C[CH2:2]/C=[N+](/C)[O-:1] → C=C/[CH:2]=C/N(C)[OH:1] ([1,4] hydrogen shift): broken C2-H3; formed O1-H3; Ea = 1.40 ± 0.02 eV   ΔE +0.05 ± 0.02 eV

C/[N+](=[CH:1]/C[CH:3]=[CH2:4])[O-:2] → CN1[C@@H:1]2C[C@H:3]([O:2]1)[CH2:4]2 (rearrangement): formed C1-C4, O2-C3; Ea = 1.97 ± 0.02 eV   ΔE +0.41 ± 0.02 eV

C=[CH:3][CH2:2]/C=[N+](/C)[O-:1] → C=[CH:3][O:1]N(C)C=[CH2:2] ([1,4] shift of a group): broken C2-C3; formed O1-C3; Ea = 2.58 ± 0.02 eV   ΔE +0.48 ± 0.02 eV

C=CC/C=[N+:1](/[CH3:2])[O-:3] → C=CC/C=[N:1]/[O:3][CH3:2] ([1,2] shift of a group): broken N1-C2; formed C2-O3; Ea = 3.57 ± 0.09 eV   ΔE -0.02 ± 0.02 eV

C=C[CH2:3]/[CH:1]=[N+](/C)[O-:2] → C=C[CH2:3][O:2]N(C)[CH:1] ([1,3] shift of a group): broken C1-C3; formed O2-C3; Ea = 3.69 ± 0.02 eV   ΔE +1.89 ± 0.02 eV


C/[N+](=C/[O:2][C:3](F)(F)F)[O-:1] → CN(C=[O:2])[O:1][C:3](F)(F)F ([1,4] shift of a group): broken O2-C3; formed O1-C3; Ea = 2.11 ± 0.03 eV   ΔE -1.02 ± 0.03 eV

[O-]/[N+:2](=[CH:1]\OC(F)(F)F)[CH3:3] → O=[N:2][CH:1](OC(F)(F)F)[CH3:3] ([1,2] shift of a group): broken N2-C3; formed C1-C3; Ea = 2.42 ± 0.03 eV   ΔE -0.25 ± 0.03 eV

FC(F)(F)O/C=[N+](/[CH3:1])[O-:2] → FC(F)(F)O/C=[N+](/[CH2-:1])[OH:2] ([1,3] hydrogen shift): broken C1-H3; formed O2-H3; Ea = 2.44 ± 0.03 eV   ΔE +1.41 ± 0.03 eV

FC(F)(F)O/C=[N+:1](/[CH3:2])[O-:3] → FC(F)(F)O/C=[N:1]\[O:3][CH3:2] ([1,2] shift of a group): broken N1-C2; formed C2-O3; Ea = 3.08 ± 0.03 eV   ΔE -0.21 ± 0.03 eV

C/[N+](=[CH:1]/O[C:3](F)(F)[F:4])[O-:2] → CN1[CH:1]([F:4])O[C:3](F)(F)[O:2]1 (rearrangement): broken C3-F4; formed C1-F4, O2-C3; Ea = 3.31 ± 0.03 eV   ΔE -0.84 ± 0.03 eV


C/[N+](=C/c1ccc(C#N)c[cH:2]1)[O-:1] → CN1C=C2C=CC(C#N)=C[CH:2]2[O:1]1 (ring closure (ring of 5)): formed O1-C2; Ea = 1.90 ± 0.04 eV   ΔE +1.29 ± 0.04 eV

N#Cc1ccc(/C=[N+](/[CH3:1])[O-:2])cc1 → N#Cc1ccc([CH-][N+](=[CH2:1])[OH:2])cc1 ([1,3] hydrogen shift): broken C1-H3; formed O2-H3; Ea = 2.47 ± 0.04 eV   ΔE +1.45 ± 0.04 eV

C/[N+](=[CH:1]/[c:3]1ccc(C#N)cc1)[O-:2] → CN([CH:1])[O:2][c:3]1ccc(C#N)cc1 ([1,3] shift of a group): broken C1-C3; formed O2-C3; Ea = 3.28 ± 0.04 eV   ΔE +2.10 ± 0.04 eV

N#Cc1ccc(/[CH:1]=[N+:2](\[O-])[CH3:3])cc1 → N#Cc1ccc([C:1]#[N+:2][O-])cc1.[CH4:3] (loss of methane): broken C1-H4, N2-C3; formed C3-H4; Ea = 5.30 ± 0.04 eV   ΔE +0.86 ± 0.04 eV